Computed reactions and barriers (gas phase, no zero-point energy; products apart; ±3 kJ/mol)

N[C@:1]12C[C@H]1C[C@@:2](C=O)([Cl:3])[O:4]2 → N[C@:1]1([Cl:3])C[C@H]1C[C:2](C=O)=[O:4] (rearrangement): broken C1–O4, C2–Cl3; formed C1–Cl3; barrier 164 kJ/mol, energy change 7 kJ/mol

N[C@]12C[C@H]1[CH2:1][C@@:2](C=O)([Cl:3])O2 → N[C@]12C[C@H]1[CH:1]=[C:2](C=O)O2.[ClH:3] (loss of hydrogen chloride): broken C1–H4, C2–Cl3; formed Cl3–H4; barrier 165 kJ/mol, energy change 60 kJ/mol

O=C[C@@]1(Cl)C[C@H]2[C@@:2]([NH2:1])(O1)[CH2:3]2 → O=C[C@@]1(Cl)C[C@H]([CH3:3])[C:2](=[NH:1])O1 (rearrangement): broken N1–H4, C2–C3; formed C3–H4; barrier 246 kJ/mol, energy change -85 kJ/mol

Cl[C@]1([CH:2]=[O:3])C[C@@H]2C[C@]2([NH2:1])O1 → Cl[C@]12C[C@@H]3C[C@@]3(O1)[NH:1][C@H:2]2[OH:3] (rearrangement): broken N1–H4; formed N1–C2, O3–H4; barrier 266 kJ/mol, energy change 102 kJ/mol

O=C[C@@]1(Cl)C[C@@H]2C[C@:2]2([NH2:1])[O:3]1 → O=C[C@@](Cl)(C[C@@H]1C[C:2]1=[NH:1])[OH:3] (rearrangement): broken N1–H4, C2–O3; formed O3–H4; barrier 294 kJ/mol, energy change 77 kJ/mol

N[C@]12C[C@H]1C[C@:1](Cl)([CH:2]=O)[O:3]2 → N[C@]1([OH:3])C[C@H]1C[C:1](Cl)=[C:2]=O (rearrangement): broken C1–O3, C2–H4; formed O3–H4; barrier 356 kJ/mol, energy change 79 kJ/mol